Substituent effects on [R]C=CC(C)=O ([1,3] hydrogen shift), calculated (gas phase, electronic energies; closed-shell steps only; lowest routes found)

R = bromo: CC(=O)/C=C/Br → C=C(O)/C=C/Br

barrier, reaction energy (kcal/mol)
R = methylthio, 66.7 ± 0.5, 11.2 ± 0.5
R = tert-butyl, 67.1 ± 0.4, 10.7 ± 0.4
R = ethyl, 67.1 ± 0.3, 10.6 ± 0.3
R = fluoro, 67.2 ± 0.4, 10.0 ± 0.4
R = 4-pyridyl, 67.4 ± 0.8, 9.2 ± 0.8
R = dimethylphosphino, 67.5 ± 0.6, 10.2 ± 0.6
R = 2-hydroxyethyl, 67.5 ± 0.3, 9.5 ± 0.3
R = aminomethyl, 67.6 ± 0.5, 10.3 ± 0.5
R = bromo, 67.7 ± 0.4, 9.3 ± 0.4
R = H, 67.8 ± 0.2, 9.8 ± 0.2
R = cyclobutyl, 67.8 ± 0.4, 10.5 ± 0.4
R = dihydroxyboryl, 67.9 ± 0.6, 9.2 ± 0.6
R = methoxy, 67.9 ± 0.3, 12.2 ± 0.3
R = oxiranyl, 68.0 ± 0.3, 10.0 ± 0.3
R = trimethylsilyl, 68.0 ± 0.7, 9.8 ± 0.6
R = trifluoromethyl, 68.6 ± 0.6, 7.6 ± 0.6
R = acetoxy, 69.6 ± 0.4, 12.2 ± 0.4